Computed reactions, easiest found (electronic energies, gas phase; relative to separate molecules; products in contact; machine-learned potential, ±0.04 eV)

Reactions of C/C(Cl)=C(\N)O.O[C@@H]1NN[C@H]1Cl

| product | reaction energy (eV) | barrier (eV) |
|---|---|---|
| CC(Cl)C(=[NH2+])O.OC1C=NN1.[Cl-] | -0.40 | 0.69 |